Computed activation energies (gas phase, electronic energies; from a machine-learned potential)

CN=[C:1]=C(Cl)[CH2:2][O:3][CH3:4] → C/N=[CH:1]/C(Cl)=[CH2:2].[O:3]=[CH2:4] (loss of formaldehyde): broken C2-O3, C4-H5; formed C1-H5; activation energy 47.0 ± 0.6 kcal/mol

CN=[C:1]=[C:2]([Cl:3])[CH2:4]OC → C/N=[C:1](/[CH:2]=[CH:4]\OC)[Cl:3] (rearrangement): broken C2-Cl3, C4-H5; formed C1-Cl3, C2-H5; activation energy 55.1 ± 0.6 kcal/mol

COC[C:2](=C=N[CH3:1])[Cl:3] → COC[C:2]#CN=[CH2:1].[ClH:3] (loss of hydrogen chloride): broken C1-H4, C2-Cl3; formed Cl3-H4; activation energy 69.5 ± 0.6 kcal/mol

CN=C=[C:1]([Cl:2])[CH2:3]OC → CN=C=[C:1]=[CH:3]OC.[ClH:2] (loss of hydrogen chloride): broken C1-Cl2, C3-H4; formed Cl2-H4; activation energy 71.1 ± 0.6 kcal/mol

CN=C=C(Cl)[CH2:1][O:2][CH3:3] → CN=C=C(Cl)[CH3:1].[O:2]=[CH2:3] (loss of formaldehyde): broken C1-O2, C3-H4; formed C1-H4; activation energy 75.7 ± 2.1 kcal/mol

* * *

C=C(O)[C:1]1(Cl)N(C)C[S:2]1 → C=C(O)/[C:1](Cl)=[N+](/C)C[S-:2] (ring opening): broken C1-S2; activation energy 29.6 ± 0.6 kcal/mol

C=C(O)C1(Cl)N(C)[CH2:2][S:1]1 → C=C(O)C(Cl)([N+](C)=[CH2:2])[S-:1] (ring opening): broken S1-C2; activation energy 32.6 ± 0.6 kcal/mol

OC(=[CH2:1])[C:2]1(Cl)SC[N:3]1[CH3:4] → O/C([CH3:1])=[C:2](\Cl)SC[N:3]=[CH2:4] (rearrangement): broken C2-N3, C4-H5; formed C1-H5; activation energy 48.5 ± 0.7 kcal/mol

OC(=[CH2:1])[C:2]1(Cl)SC[N:3]1[CH3:4] → O/C([CH3:1])=[C:2](/Cl)SC[N:3]=[CH2:4] (rearrangement): broken C2-N3, C4-H5; formed C1-H5; activation energy 50.6 ± 0.7 kcal/mol

CN1CSC1(Cl)C(=[CH2:1])[OH:2] → CN1CSC1(Cl)C([CH3:1])=[O:2] ([1,3] hydrogen shift): broken O2-H3; formed C1-H3; activation energy 62.3 ± 0.6 kcal/mol

CN1[C:2](Cl)(C(O)=[CH2:1])[S:3][CH2:4]1 → CN(/[C:2](Cl)=C(/O)[CH3:1])[CH:4]=[S:3] (rearrangement): broken C2-S3, C4-H5; formed C1-H5; activation energy 63.8 ± 0.6 kcal/mol

* * *

N[c:1]1c(F)c(O)c[o:2]1 → [NH2+]=[C:1]=C(F)/C(O)=C\[O-:2] (ring opening): broken C1-O2; activation energy 42.8 ± 0.6 kcal/mol

Nc1o[cH:1]c([OH:2])c1F → NC1=C(F)C(=[O:2])[CH2:1]O1 ([1,3] hydrogen shift): broken O2-H3; formed C1-H3; activation energy 59.9 ± 0.6 kcal/mol

Nc1occ([OH:1])[c:2]1F → [NH2+]=C1OC=C([O-:1])[CH:2]1F ([1,3] hydrogen shift): broken O1-H3; formed C2-H3; activation energy 80.7 ± 0.6 kcal/mol

Oc1c(F)c([NH2:1])o[cH:2]1 → OC1=C(F)C(=[NH:1])O[CH2:2]1 ([1,5] hydrogen shift): broken N1-H3; formed C2-H3; activation energy 88.3 ± 0.7 kcal/mol

* * *

CC[N:1]1C=C[O:2]1 → CC/[N:1]=C/C=[O:2] (ring opening): broken N1-O2; activation energy 17.8 ± 0.5 kcal/mol

CC[N:1]1C=C[O:2]1 → CC/[N:1]=C\C=[O:2] (ring opening): broken N1-O2; activation energy 23.6 ± 2.0 kcal/mol

C1=[CH:4]O[N:3]1[CH2:2][CH3:1] → C1=[N:3]O[CH2:4]1.[CH2:1]=[CH2:2] (loss of ethylene): broken C1-H5, C2-N3; formed C4-H5; activation energy 52.4 ± 0.5 kcal/mol

CCN1O[CH:2]=[CH:1]1 → CCN1O[CH2:2][C:1]1 ([1,2] hydrogen shift): broken C1-H3; formed C2-H3; activation energy 60.1 ± 0.4 kcal/mol